Calculated relative energies of isomers, kcal/mol (gas phase, no zero-point energy; best shapes found; ±0.6 kcal/mol)

C=C(C)C(O)(CC)[SiH]=C=CF < CC[C@]1(O)[Si@@H](C#CF)C1(C)C < CC[C@]1(O)[SiH]=C2[C@H](F)C[C@]21C
0.0, 4.1, 12.9

C[C@H]([SiH3])C(=O)[C@@H](N)OCCBr < C[C@]1([C@H]([SiH3])Br)OCCO[C@@H]1N < C[C@H]([SiH3])[C@]1(Br)OCCO[C@@H]1N < C[C@H]([SiH3])[C@@](Br)(C=N)OCCO < C=CO[C@](Br)([C@@H](N)O)[C@H](C)[SiH3]
0.0, 0.5, 2.5, 11.7, 12.2

CSC(CO)N=O < CS[C@H]1[C@@H](O)N1O < C[SH+][CH-]N(O)C=O
0.0, 3.2, 25.9

N#CC(=O)C1CC1 < [O-][N+]#CC1=CCC1 < ON=C=C=C1CC1 < O=NC#CC1CC1 < ON=C=C1[C@@H]2C[C@H]12
0.0, 58.1, 88.4, 88.5, 96.1

CCC1N=C([O-])CC1=N < CC1CN=C([O-])CC1=N < CCC/N=C(/[O-])CC#N < N=C1CCCN=C([O-])C1
0.0, 2.9, 3.2, 9.0

C[CH+]c1ccncc1 < C=CC1=CC=[N+]=CC1 < C/C=C1\C=C[N+]#CC1 < C1=[N+]=CCC2C=C2C1 < C#[N+]/C=C\C1=CC1C
0.0, 5.2, 33.8, 43.8, 60.9